Computed reactions, easiest found (gas phase, no zero-point energy; relative to separate molecules; products apart, ions in contact; closed-shell steps only; from a machine-learned potential)

Reactions of O=NC(=O)[C@@]1(O)CC[C@H]1Br
  O=C1CCC1Br.O=C=NO   barrier 33.8 ± 2.1 kcal/mol, reaction energy -1.3 ± 2.1 kcal/mol
  O=C=NO.OC1=CCC1Br   barrier 40.4 ± 2.1 kcal/mol, reaction energy +10.6 ± 2.1 kcal/mol
  O.O=NC(=O)C1=C(Br)CC1   barrier 74.7 ± 2.1 kcal/mol, reaction energy +17.3 ± 2.1 kcal/mol  (loss of water)
  CCC(Br)C(=O)C(=O)N=O   barrier 82.8 ± 2.1 kcal/mol, reaction energy -7.2 ± 2.1 kcal/mol

Reactions of CC(O)C(C)(C)F
  C=C(C)C(C)O.F   barrier 63.2 ± 0.5 kcal/mol, reaction energy +19.3 ± 0.5 kcal/mol  (loss of hydrogen fluoride)
  CC(F)C(C)(C)O   barrier 71.6 ± 0.5 kcal/mol, reaction energy +2.5 ± 0.5 kcal/mol
  C=CC(C)(C)F.O   barrier 72.7 ± 0.5 kcal/mol, reaction energy +17.2 ± 0.5 kcal/mol  (loss of water)
  CC(=O)C(C)(C)F.[H][H]   barrier 89.5 ± 0.5 kcal/mol, reaction energy +23.4 ± 0.5 kcal/mol  (loss of hydrogen)
  C.CC(C)(F)C=O   barrier 90.4 ± 0.5 kcal/mol, reaction energy +15.2 ± 0.5 kcal/mol  (loss of methane)
  CC(C)F.CC=O   barrier 96.3 ± 0.5 kcal/mol, reaction energy +17.8 ± 0.5 kcal/mol  (loss of acetaldehyde)
  CC(C)=CO.CF   barrier 112.4 ± 0.5 kcal/mol, reaction energy +31.9 ± 0.5 kcal/mol  (loss of fluoromethane)

Reactions of C=C[C@@H]1CC[C@@H]1OC
  C=C=CCCCOC   barrier 59.2 ± 2.0 kcal/mol, reaction energy +9.8 ± 0.3 kcal/mol
  C=CC=C.C=COC   barrier 70.2 ± 2.0 kcal/mol, reaction energy +15.9 ± 0.3 kcal/mol  (retro-[2+2] cycloaddition)

Reactions of Cl[BH2-]C1=[O+]COC1
  BC1=COCO1.Cl   barrier 37.5 ± 0.5 kcal/mol, reaction energy +21.1 ± 0.5 kcal/mol  (loss of hydrogen chloride)
  C=O.[O+]#CC[BH2-]Cl   barrier 46.3 ± 0.5 kcal/mol, reaction energy +10.1 ± 0.5 kcal/mol  (loss of formaldehyde)
  BOCOC(=C)Cl   barrier 53.9 ± 0.5 kcal/mol, reaction energy -10.8 ± 0.5 kcal/mol

Reactions of C=C(F)C(C)(NO)N(C)C
  C=C(F)/C(C)=N/O.CNC   barrier 48.2 ± 0.7 kcal/mol, reaction energy +4.5 ± 0.7 kcal/mol  (loss of dimethylamine)
  C=C(F)C(C)=[N+](C)C.[NH-]O   barrier 53.5 ± 2.1 kcal/mol, reaction energy +50.7 ± 2.1 kcal/mol  (dissociation)
  C/C(=N\O)N(C)C.C=CF   barrier 66.7 ± 0.7 kcal/mol, reaction energy +4.6 ± 0.7 kcal/mol
  C=C(F)C(=C)N(C)C.NO   barrier 67.1 ± 0.7 kcal/mol, reaction energy +16.4 ± 0.7 kcal/mol
  C=C(O)F.CC(=N)N(C)C   barrier 67.4 ± 2.1 kcal/mol, reaction energy -32.5 ± 0.7 kcal/mol
  C=C(F)C(C)([NH2+][O-])N(C)C   barrier 95.1 ± 0.7 kcal/mol, reaction energy +18.5 ± 0.7 kcal/mol  ([1,2] hydrogen shift)

Reactions of C[SiH](C)C1C[SiH2]N(CF)O1
  C[SiH](C)N(CF)[SiH2]CC=O   barrier 47.8 ± 0.7 kcal/mol, reaction energy -58.1 ± 0.7 kcal/mol
  C[SiH](C)C(O)C[SiH2]/N=C/F   barrier 60.0 ± 2.1 kcal/mol, reaction energy -33.3 ± 0.7 kcal/mol
  C[SiH](C)C(O)C[SiH2]/N=C\F   barrier 61.5 ± 0.7 kcal/mol, reaction energy -33.0 ± 0.7 kcal/mol
  C[SiH](C)/C=C/[SiH2]N(O)CF   barrier 75.7 ± 0.7 kcal/mol, reaction energy +6.5 ± 0.7 kcal/mol

Reactions of C[C@@H]1C[Si@H]1CCl
  C[C@H]1C[Si@H](Cl)C1   barrier 39.5 ± 0.4 kcal/mol, reaction energy -50.7 ± 0.4 kcal/mol
  C=CC[SiH2]CCl   barrier 42.5 ± 0.4 kcal/mol, reaction energy -10.4 ± 0.4 kcal/mol
  C[C@@H]1C[Si@@]1(C)Cl   barrier 62.0 ± 0.5 kcal/mol, reaction energy -43.0 ± 0.4 kcal/mol
  C=[Si]1CC1C.Cl   barrier 81.1 ± 2.0 kcal/mol, reaction energy +41.8 ± 0.4 kcal/mol  (loss of hydrogen chloride)

Reactions of C/C(=C/O)NC1COOCO1
  C/C(=C/O)NC(CO)OC=O   barrier 38.8 ± 2.1 kcal/mol, reaction energy -72.1 ± 0.8 kcal/mol
  C/C(=C/O)N/C=C/OOCO   barrier 59.5 ± 0.8 kcal/mol, reaction energy +10.7 ± 0.8 kcal/mol

Reactions of N/C([O-])=N/CF
  N=C([O-])NCF   barrier 38.9 ± 0.4 kcal/mol, reaction energy +1.1 ± 0.4 kcal/mol  ([1,3] hydrogen shift)

Reactions of CO[C@@H](C)C1=C[C@@H](C)SC1
  C=C(/C=C(/C)S)C(C)OC   barrier 63.9 ± 0.7 kcal/mol, reaction energy +15.9 ± 0.7 kcal/mol
  C/C=C/[C@@H](C=S)[C@H](C)OC   barrier 64.2 ± 0.7 kcal/mol, reaction energy +21.6 ± 0.7 kcal/mol
  C=C(CC(C)=S)C(C)OC   barrier 64.7 ± 0.7 kcal/mol, reaction energy +15.8 ± 0.7 kcal/mol
  C=C/C=C(\CS)C(C)OC   barrier 66.0 ± 2.1 kcal/mol, reaction energy +18.8 ± 0.7 kcal/mol
  C=CC1=CC(C)SC1.CO   barrier 71.9 ± 0.7 kcal/mol, reaction energy +15.8 ± 0.7 kcal/mol  (loss of methanol)
  C.COC(C)c1ccsc1   barrier 79.7 ± 0.7 kcal/mol, reaction energy +1.2 ± 0.7 kcal/mol  (loss of methane)

Reactions of CCC#COC(C)Cl
  C=CCl.CCC=C=O   barrier 37.3 ± 0.6 kcal/mol, reaction energy -8.8 ± 0.6 kcal/mol
  C=COC#CCC.Cl   barrier 52.6 ± 0.6 kcal/mol, reaction energy +20.6 ± 0.6 kcal/mol  (loss of hydrogen chloride)
  C=CCl.CCC#CO   barrier 65.1 ± 0.7 kcal/mol, reaction energy +20.7 ± 0.6 kcal/mol

Reactions of CC1C/C1=N/O.NC(=O)C1=CB1
  C[C@@H]1C/C1=N/O[C@@H]1B/C1=C(\N)O   barrier 24.3 ± 0.8 kcal/mol, reaction energy +12.8 ± 0.8 kcal/mol  (addition)
  C[C@@H]1C/C1=N/O[C@@H]1B[C@H]1C(N)=O   barrier 50.7 ± 0.9 kcal/mol, reaction energy +1.0 ± 0.9 kcal/mol  (addition)
  B=C(CCC1C/C1=N/O)C(N)=O   barrier 52.1 ± 0.8 kcal/mol, reaction energy -6.3 ± 0.8 kcal/mol